Calculated barriers (gas phase, electronic energies; relative to separate molecules; machine-learned potential)

# COCC1CO1.FB(F)F

| product | barrier (kJ/mol) |
|---|---|
| C=[O+]C(COC)[B-](F)(F)F | 209 ± 3 |
| COCC/C=[O+]\[B-](F)(F)F | 257 ± 9 |
| COC1CC[O+]1[B-](F)(F)F | 387 ± 3 |

# FB(F)F.FC1CO1

| product | barrier (kJ/mol) |
|---|---|
| FCC(F)OB(F)F | 129 ± 3 |
| FC/C=[O+]\[B-](F)(F)F | 258 ± 2 |
| F.FB(F)[C@@H]1O[C@@H]1F | 262 ± 2 |